Easiest reactions found, calculated (gas phase, electronic energies; products apart; machine-learned potential, ±0.6 kcal/mol)

Start: C[C@@H](O)N(C)[C@@H](N)O

| product | barrier (kcal/mol) | reaction energy (kcal/mol) |
|---|---|---|
| CNC(C)O.NC=O | 38 | +1 |
| CC=O.CNC(N)O | 42 | +14 |
| CC(O)N(C)C=O.N | 43 | -5 |
| CC(O)/N=C/N.CO | 100 | +15 |

* * *

Start: C=C/C(O)=C/CN

| product | barrier (kcal/mol) | reaction energy (kcal/mol) |
|---|---|---|
| C=CC(=O)C=C.N | 30 | +12 |
| C[C@@H]1C(=O)[C@@H]1CN | 60 | +21 |
| C=C/C(O)=[C-]/C[NH3+] | 74 | +72 |
| C/C=C(O)\C=C\N | 77 | -1 |

* * *

Start: C=C(OC)[C@@]1(/C=N/C)[C@@H]2CN21

| product | barrier (kcal/mol) | reaction energy (kcal/mol) |
|---|---|---|
| C=C/N=C(/C=N/C)C(=C)OC | 41 | -31 |
| C=C(OC)/C(=C/NC)C1C=N1 | 45 | -12 |
| C/N=C/C(C1=NC1)=C(/C)OC | 51 | -16 |
| C=C(OC)C1(/C=N/C)[C-]2C[NH+]21 | 57 | +38 |
| C=N/C=C(\C(=C)OC)N1CC1 | 85 | -8 |